Easiest reactions found, calculated (gas phase, no zero-point energy; products apart; ±2 kJ/mol)

reactant: CC(=O)C(Cl)CO
product: C/C(O)=C\Cl.C=O
barrier: 174 kJ/mol
reaction energy: 139 kJ/mol

reactant: CC(=O)C(Cl)CO
product: C/C(O)=C/Cl.C=O
barrier: 190 kJ/mol
reaction energy: 120 kJ/mol

reactant: CC(=O)C(Cl)CO
product: C[C@]1(O)OC[C@@H]1Cl
barrier: 222 kJ/mol
reaction energy: 56 kJ/mol

reactant: CC(=O)C(Cl)CO
product: C/C(O)=C(\Cl)CO
barrier: 242 kJ/mol
reaction energy: 42 kJ/mol

reactant: CC(=O)C(Cl)CO
product: CC(=O)CC=O.Cl
barrier: 248 kJ/mol
reaction energy: 38 kJ/mol

reactant: CC(=O)C(Cl)CO
product: CC(=O)/C=C/O.Cl
barrier: 266 kJ/mol
reaction energy: 49 kJ/mol

reactant: CC(=O)C(Cl)CO
product: C=C(Cl)C(C)=O.O
barrier: 266 kJ/mol
reaction energy: 55 kJ/mol

reactant: CC(=O)C(Cl)CO
product: C=C(O)C(Cl)CO
barrier: 302 kJ/mol
reaction energy: 48 kJ/mol

reactant: CC(=O)C(Cl)CO
product: C.O=C1OCC1Cl
barrier: 364 kJ/mol
reaction energy: 64 kJ/mol

reactant: CC(=O)C(Cl)CO
product: C=O.CC(=O)CCl
barrier: 404 kJ/mol
reaction energy: 96 kJ/mol